Calculated reactions and barriers (gas phase, electronic energies; products apart; closed-shell steps only; from a machine-learned potential, ±0.6 kcal/mol)

reactant: O=CC1=C(Br)[CH:1]([F:2])[CH2:3]C1
product: O=CC1=C(Br)[CH:1]=[CH:3]C1.[FH:2]
bonds: broken C1-F2, C3-H4; formed F2-H4
reaction energy: 7 kcal/mol
barrier: 58 kcal/mol

reactant: O=CC1=C(Br)[CH:1]([F:2])C[CH2:3]1
product: O=CC1=[CH:3]C[CH:1]=C1Br.[FH:2]
bonds: broken C1-F2, C3-H4; formed F2-H4
reaction energy: 11 kcal/mol
barrier: 65 kcal/mol

reactant: O=[CH:1]C1=C(Br)[CH:2]([F:3])CC1
product: O=[C:1]=C1CC[CH:2]=C1Br.[FH:3]
bonds: broken C1-H4, C2-F3; formed F3-H4
reaction energy: 16 kcal/mol
barrier: 82 kcal/mol

reactant: O=CC1=C(Br)[CH:1]([F:2])[CH2:3]C1
product: O=CC1=C(Br)[CH2:1][CH:3]([F:2])C1
bonds: broken C1-F2, C3-H4; formed C1-H4, F2-C3
reaction energy: -2 kcal/mol
barrier: 92 kcal/mol

reactant: O=[CH:1][C:2]1=C(Br)C(F)CC1
product: FC1CC[CH:2]=C1Br.[O+]#[C-:1]
bonds: broken C1-C2, C1-H3; formed C2-H3
reaction energy: 3 kcal/mol
barrier: 92 kcal/mol